Partners for C=CCCC(=O)O: lowest calculated barriers found (gas phase, no zero-point energy; relative to separate molecules; machine-learned potential, ±0.5 kcal/mol)

- ozone → O=C(O)CCC1COOO1 (barrier 2.7 kcal/mol, reaction energy -57.5 kcal/mol)
- phosphaethene → C=CCCC(=O)OPC (barrier 13.0 kcal/mol, reaction energy -33.0 kcal/mol)
- 2-methoxybutadiene → COC1=CCC(CCC(=O)O)CC1 (barrier 27.1 kcal/mol, reaction energy -43.8 kcal/mol)
- vinyl alcohol → C=CCCC(=O)OC(C)O (barrier 28.4 kcal/mol, reaction energy -19.4 kcal/mol)
- hydrogen fluoride → C=CCCC(O)(O)F (barrier 34.3 kcal/mol, reaction energy -0.6 kcal/mol)
- silane → C=CCCC(O)O[SiH3] (barrier 39.5 kcal/mol, reaction energy -23.6 kcal/mol)